Easiest reactions found, calculated (gas phase, no zero-point energy; reactants and products apart; closed-shell steps only; machine-learned potential)

reaction, barrier, reaction energy (kJ/mol)
CN/C=C(/C)C=O >> C/N=C/C(C)=C\O  34 ± 2  12 ± 2
CN/C=C(/C)C=O >> CNC1OC=C1C  183 ± 2  127 ± 2
CN/C=C(/C)C=O >> CO/C=C(/C)C=N  332 ± 3  72 ± 2
CC(C)(O)C1C=COC1 >> C1=CCOC1.CC(C)=O  241 ± 2  68 ± 2
CC(C)(O)C1C=COC1 >> C/C(=C\C=O)C(C)(C)O  276 ± 2  -4 ± 2
CC(C)(O)C1C=COC1 >> CC(C)=C1C=COC1.O  300 ± 2  43 ± 2
CC(C)(O)C1C=COC1 >> CC1(C)O[C@@H]2COC[C@@H]21  328 ± 2  32 ± 2
CC(C)(O)C1C=COC1 >> C.CC(=O)C1C=COC1  363 ± 2  40 ± 2
CC(C)(O)C1C=COC1 >> C1=COCC1.CC(C)=O  366 ± 2  54 ± 2
CC(=S)C1CN1.FC1=C=NNC1 >> C/C(=[S+]\C1=C(F)CN[N-]1)C1CN1  10 ± 9  -122 ± 9
O=C(F)OCS >> C=S.O=C(O)F  131 ± 2  74 ± 2
O=C(F)OCS >> C=S.F.O=C=O  193 ± 2  30 ± 2
O=C(F)OCS >> C=O.O=C(F)S  257 ± 2  96 ± 2
CC/C=C/N=C/C(C)(O)S >> CC/C=C/N=C/C(C)=S.O  147 ± 3  41 ± 3
CC/C=C/N=C/C(C)(O)S >> CC/C=C/N=C/C(C)=O.S  197 ± 3  41 ± 3
CC/C=C/N=C/C(C)(O)S >> C=C(S)/C=N/C=C/CC.O  312 ± 3  51 ± 3
CC/C=C/N=C/C(C)(O)S >> CC/C=C/N=C=C(C)S.O  323 ± 3  109 ± 3
C[C@@H](C(O)=S)[C@@H](N)O >> C[C@@H](C(=O)S)[C@@H](N)O  126 ± 2  -9 ± 2
C[C@@H](C(O)=S)[C@@H](N)O >> CC(C=O)C(O)=S.N  166 ± 2  54 ± 2
C[C@@H](C(O)=S)[C@@H](N)O >> C[C@@H]1[C@@H](N)O[C@]1(O)S  182 ± 2  60 ± 2
C[C@@H](C(O)=S)[C@@H](N)O >> C/C(=C\N)C(O)=S.O  225 ± 2  24 ± 2
C[C@@H](C(O)=S)[C@@H](N)O >> CC(C=N)C(O)=S.O  241 ± 2  59 ± 2
C=C(CF)[C-]1C2O[S+]12.NC1C[SiH2]C1 >> C=C(CF)/C1=C/O[SiH2]CC(N)CS1  137 ± 4  -359 ± 4
C=C(CF)[C-]1C2O[S+]12.NC1C[SiH2]C1 >> C[C@@](CF)([C-]1C2O[S+]12)[Si@H]1C[C@@H](N)C1  193 ± 4  -127 ± 4
N=C1OOS(=O)O1.OC(F)C1=NC1 >> C/N=C(\N=C1\OOS(=O)O1)C(O)F  320 ± 4  -188 ± 4